Loss of water, calculated (gas phase, electronic energies; products apart; closed-shell steps only; machine-learned potential, ±0.5 kcal/mol)

(barrier, reaction energy; kcal/mol)
N/C(O)=N/CO → C=NC(N)=O.O: 19.0, 4.7
C/N=C\[C@](O)(S)[C@H](C)Cl → C/N=C\C(=S)C(C)Cl.O: 39.4, 11.7
C[C@]1(N)CCN[C@H]1O → CC1(N)C=NCC1.O: 48.8, 11.2
C/C=C(/NC)C(C)O → C=C/C(=C\C)NC.O: 67.6, 12.9
C/C=C(/NC)C(C)O → C=C/C(=C/C)NC.O: 70.8, 14.3
NCCCCCO → C=CCCCN.O: 71.7, 11.1
CC(=O)CCCCO → C=CCCC(C)=O.O: 71.8, 11.5
CO[C@H](O)[C@H](C)CO → C=C(C)C(O)OC.O: 75.8, 13.9
C=C(O)/C=C(/C)OC → C#C/C=C(/C)OC.O: 83.8, 30.2